Calculated reaction path (gas phase, no zero-point energy; from a machine-learned potential, ±0.7 kcal/mol)

C=CC(N)C(=O)NC → C=CCN.CN=C=O

18
reactant, positions in Å
N 1.17 -1.05 -1.62
C 0.64 -0.71 -0.32
C 0.15 0.74 -0.24
O -0.22 1.35 -1.22
N 0.12 1.28 1.01
C -0.37 2.62 1.23
C -0.50 -1.62 0.07
C -0.90 -2.67 -0.64
H 0.53 -0.69 -2.32
H 2.04 -0.54 -1.77
H 1.44 -0.84 0.42
H 0.50 0.76 1.77
H -0.57 2.76 2.29
H 0.36 3.37 0.90
H -1.28 2.78 0.67
H -1.02 -1.36 0.99
H -0.38 -2.95 -1.55
H -1.73 -3.28 -0.31

18
transition state, 85.8 kcal/mol above the reactant
N 1.41 -1.05 -1.27
C 0.73 -0.84 -0.02
C -0.20 0.87 -0.28
O -0.63 0.97 -1.39
N -0.02 1.44 0.88
C -0.45 2.82 1.12
C -0.45 -1.72 0.20
C -0.90 -2.60 -0.68
H 0.82 -0.71 -2.02
H 2.27 -0.52 -1.31
H 1.45 -1.01 0.80
H 0.73 0.33 0.72
H -0.65 2.93 2.18
H 0.34 3.52 0.83
H -1.35 3.05 0.55
H -0.96 -1.57 1.15
H -0.39 -2.77 -1.62
H -1.78 -3.19 -0.47

18
product, 16.7 kcal/mol relative to the reactant
N 1.73 -1.43 -1.27
C 1.34 -1.31 0.12
C -0.51 1.53 -0.69
O -0.24 1.12 -1.75
N -0.74 1.83 0.45
C -1.19 3.00 1.16
C -0.08 -1.74 0.36
C -0.89 -2.24 -0.57
H 1.23 -0.76 -1.83
H 2.71 -1.21 -1.37
H 2.00 -1.95 0.72
H 1.45 -0.30 0.52
H -1.25 2.76 2.22
H -0.50 3.83 1.02
H -2.18 3.30 0.82
H -0.44 -1.61 1.37
H -0.56 -2.38 -1.59
H -1.91 -2.52 -0.33

Bond lengths, start to saddle to product (Å; atoms in order): C2–C3 1.54, 1.97, 3.49; N5–H12 1.00, 1.34, 3.06; C2–H12 2.56, 1.39, 1.10


CC(=O)NCNC(=O)C(N)F → C[C@]1(O)NCN=C([C@H](N)F)O1

21
reactant, positions in Å
N -0.21 -1.47 3.06
C 0.60 -1.76 1.94
C -0.17 -1.44 0.65
O -1.38 -1.56 0.60
N 0.60 -1.07 -0.39
C -0.04 -0.65 -1.62
F 1.76 -0.97 1.95
N -0.61 0.67 -1.55
C 0.23 1.74 -1.47
C -0.41 3.07 -1.19
O 1.44 1.61 -1.60
H -0.11 -2.13 3.81
H -1.18 -1.37 2.79
H 0.96 -2.78 1.90
H 1.54 -0.75 -0.20
H 0.72 -0.66 -2.40
H -0.83 -1.36 -1.85
H -1.55 0.76 -1.21
H 0.04 3.82 -1.84
H -0.21 3.35 -0.16
H -1.49 3.06 -1.35

21
transition state, 44.9 kcal/mol above the reactant
N 0.20 -0.92 2.99
C 0.93 -1.23 1.83
C 0.19 -0.86 0.55
O -0.70 0.05 0.64
N 0.66 -1.44 -0.53
C 0.02 -1.14 -1.78
F 2.11 -0.45 1.80
N -0.60 0.21 -1.90
C -0.18 1.14 -1.04
C -1.00 2.35 -0.75
O 1.10 1.28 -0.80
H -0.01 -1.71 3.58
H -0.61 -0.35 2.79
H 1.27 -2.26 1.81
H 1.53 0.40 -0.78
H 0.76 -1.24 -2.58
H -0.79 -1.85 -1.98
H -1.61 0.18 -1.94
H -0.70 3.14 -1.43
H -0.81 2.65 0.27
H -2.06 2.13 -0.88

21
product, 28.1 kcal/mol relative to the reactant
N -0.17 -1.02 2.86
C 0.78 -1.34 1.86
C 0.44 -0.85 0.48
O 0.02 0.45 0.50
N 0.55 -1.61 -0.52
C 0.18 -1.06 -1.82
F 2.00 -0.74 2.18
N -0.64 0.13 -1.76
C -0.13 1.07 -0.80
C -1.05 2.24 -0.62
O 1.12 1.55 -1.19
H -0.72 -1.80 3.17
H -0.75 -0.22 2.64
H 0.95 -2.41 1.82
H 1.80 0.91 -0.96
H 1.09 -0.85 -2.38
H -0.37 -1.83 -2.37
H -1.59 -0.10 -1.51
H -1.08 2.81 -1.54
H -0.67 2.87 0.18
H -2.05 1.90 -0.36

Changing bonds at start, saddle and product (Å; atoms numbered as listed): N5–H15 1.01, 2.05, 2.84; O4–C9 4.22, 2.07, 1.45; O11–H15 2.75, 0.98, 0.96